Retro-[2+2] cycloaddition, calculated (gas phase, electronic energies; products apart; closed-shell steps only)

(reaction energy, barrier; kcal/mol)
C/C(=C\Br)[C@@]1(N)O[C@@H](C)O1>>C/C(=C\Br)C(N)=O.CC=O  -12.1 ± 0.7  23.2 ± 0.7
O=C(O)C(=O)[C@H]1C(=O)C[C@@H]1O>>C=CO.O=C=CC(=O)C(=O)O  +18.6 ± 0.5  31.0 ± 0.4
CNC(=O)[C@H]1C[C@H](N)O1>>C=CN.CNC(=O)C=O  +14.6 ± 0.6  35.6 ± 0.6
CC[C@@H]1O[C@H](F)O1>>CCC=O.O=CF  -4.1 ± 0.5  37.0 ± 0.5
O=C1CC(F)(Cl)S1>>C=C(F)Cl.O=C=S  +0.7 ± 0.5  48.5 ± 0.5
NCN(N)C1OC=C1Cl>>C#CCl.NCN(N)C=O  +5.9 ± 0.7  49.9 ± 0.6
C[C@]1(N)CC[C@@]1(C)C1CC1>>C=C(C)C1CC1.C=C(C)N  +15.1 ± 0.7  57.8 ± 2.1
CCCC1(S)CCO1>>C=C.CCCC(=O)S  -1.9 ± 0.6  60.0 ± 0.6
Cl[C@H]1OBC[C@@H]2CCN21>>C=C.ClC1N=CCBO1  +15.7 ± 0.6  63.4 ± 2.1
CC1(C)CC(N)C1>>C=C(C)C.C=CN  +17.2 ± 0.5  67.7 ± 2.1
O=CCC(CO)C1CCC1>>C=C.C=CC(CO)CC=O  +22.5 ± 0.4  68.3 ± 2.0
FC1=CC(Cl)O1>>C#CF.O=CCl  +28.0 ± 0.4  78.6 ± 0.4